Calculated reactions and barriers (gas phase, electronic energies; relative to separate molecules; closed-shell steps only; from a machine-learned potential)

reactant: C[C@H]1[C@H](Cl)[S:1][C@H:2]2C[C@@H]1[C@@H:3]2C
product: CC1C(Cl)[S+:1]2[CH-:2]CC1[CH:3]2C
bonds: broken C2–C3; formed S1–C3
barrier: 58.7 ± 2.1 kcal/mol
reaction energy: 32.7 ± 0.7 kcal/mol

reactant: C[C@H]1[C@H](Cl)[S:1][C@H:2]2C[C@@H]1[C@@H:3]2C
product: C[C@@H]([C@H](Cl)[SH:1])[C@@H]1C[CH:2]=[C:3]1C
bonds: broken S1–C2, C3–H4; formed S1–H4
barrier: 72.6 ± 2.1 kcal/mol
reaction energy: 19.4 ± 0.7 kcal/mol

reactant: C[C@@H]1[C@H]2[C@H](C)[C@@H:2]([S:1][C@H]1Cl)[CH2:3]2
product: C[C@H]([C@H]1[C@H](C)[CH:2]=[CH:3]1)[C@H](Cl)[SH:1]
bonds: broken S1–C2, C3–H4; formed S1–H4
barrier: 75.2 ± 2.1 kcal/mol
reaction energy: 20.3 ± 0.7 kcal/mol


reactant: C1=[N:3]SCC[NH:4]1.CN(C=O)[CH:2]=[CH2:1]
product: CN(C=O)[CH:2]([CH3:1])[N:3]1C=[N:4]CCS1
bonds: broken N4–H5; formed C1–H5, C2–N3
barrier: 41.7 ± 0.8 kcal/mol
reaction energy: -11.8 ± 0.8 kcal/mol

reactant: C1CSN=[CH:3]N1.CN(C=O)[CH:2]=[CH2:1]
product: CN(C=O)[CH2:2][CH2:1][C:3]1=NSCCN1
bonds: broken C3–H4; formed C1–C3, C2–H4
barrier: 80.6 ± 0.8 kcal/mol
reaction energy: -26.6 ± 0.8 kcal/mol

reactant: C1=NSCC[NH:3]1.CN(C=O)[CH:2]=[CH2:1]
product: CN(C=O)[CH2:2][CH2:1][N:3]1C=NSCC1
bonds: broken N3–H4; formed C1–N3, C2–H4
barrier: 83.0 ± 0.9 kcal/mol
reaction energy: -16.6 ± 0.8 kcal/mol


reactant: C[C:3](C)=C[NH:4]N.[SiH3]O[CH:2]=[CH2:1]
product: C[C:3](C)(/C=[N:4]/N)[CH:2](O[SiH3])[CH3:1]
bonds: broken N4–H5; formed C1–H5, C2–C3
barrier: 30.6 ± 0.7 kcal/mol
reaction energy: -34.1 ± 0.7 kcal/mol